Computed reactions, easiest found (gas phase, electronic energies; reactants and products apart; closed-shell steps only; machine-learned potential)

# CC(=O)OC[OH+][B-](F)(F)F

| product | barrier (eV) | reaction energy (eV) |
|---|---|---|
| C=[O+][B-](F)(F)F.CC(=O)O | 2.02 ± 0.03 | 0.82 ± 0.03 |
| CC(=O)OCF.OB(F)F | 2.15 ± 0.03 | 1.10 ± 0.03 |
| C=C=O.OC[OH+][B-](F)(F)F | 3.12 ± 0.03 | 1.60 ± 0.03 |

---

# CC(N)NCN=C=C=N

| product | barrier (eV) | reaction energy (eV) |
|---|---|---|
| CC1NC[N-]C(=C=N)[NH2+]1 | 1.00 ± 0.03 | 0.74 ± 0.03 |
| C=NC=C=N.CC(=N)N | 1.09 ± 0.03 | -0.74 ± 0.03 |

---

# CCO/C=C(\C)OC

| product | barrier (eV) | reaction energy (eV) |
|---|---|---|
| C=C.COC(C)C=O | 2.21 ± 0.02 | 0.51 ± 0.01 |
| CO[C@@H](C)[C@H]1CCO1 | 4.44 ± 0.02 | 0.17 ± 0.01 |

---

# C[C@@]1(CCl)C[C@H](F)N1C#N

| product | barrier (eV) | reaction energy (eV) |
|---|---|---|
| C=C(CCl)CC(F)N=C=N | 1.90 ± 0.03 | 0.12 ± 0.03 |

---

# CC[C@@H](S)C#C[C@H](F)Br

| product | barrier (eV) | reaction energy (eV) |
|---|---|---|
| Br.CCC(S)=C=C=CF | 2.18 ± 0.03 | 0.98 ± 0.03 |
| CCC=C=C(S)C(F)Br | 2.41 ± 0.03 | -0.20 ± 0.03 |
| C=C.FC(Br)C=C=CS | 2.51 ± 0.03 | 1.04 ± 0.03 |
| CC[C@H]1S/C1=C/[C@H](F)Br | 2.74 ± 0.03 | -0.67 ± 0.03 |
| CCC=C=C=C(F)Br.S | 2.97 ± 0.03 | 1.22 ± 0.03 |
| CC.FC(Br)C#CC=S | 3.59 ± 0.03 | 1.00 ± 0.03 |

---

# CCC1=CC(O)C1

| product | barrier (eV) | reaction energy (eV) |
|---|---|---|
| C=C(/C=C/O)CC | 1.20 ± 0.01 | -0.48 ± 0.01 |
| C=C(CC)CC=O | 3.18 ± 0.01 | -0.66 ± 0.01 |
| C/C=C1\C=CC1.O | 3.28 ± 0.01 | 0.60 ± 0.01 |
| CC/C(C)=C/C=O | 3.31 ± 0.01 | -0.85 ± 0.01 |
| C/C=C1/C=CC1.O | 3.31 ± 0.01 | 0.59 ± 0.01 |
| CC[C@@H]1C[C@H]2O[C@@H]12 | 3.43 ± 0.01 | 0.57 ± 0.01 |

---

# C[C@@H]1N[C@H](OF)C[C@@H]1O

| product | barrier (eV) | reaction energy (eV) |
|---|---|---|
| C[C@@H]1NC(=O)C[C@@H]1O.F | 1.76 ± 0.09 | -3.99 ± 0.03 |
| C[C@@H]1N=CC[C@@H]1O.OF | 1.83 ± 0.03 | 0.76 ± 0.03 |

---

# CC[C@@H]1C=C[C@H]1C

| product | barrier (eV) | reaction energy (eV) |
|---|---|---|
| C/C=C/C=C/CC | 1.43 ± 0.01 | -0.54 ± 0.01 |
| C/C=C\C=C/CC | 1.87 ± 0.02 | -0.44 ± 0.01 |
| C=C.CC1C=CC1 | 2.69 ± 0.01 | 1.20 ± 0.01 |
| C[C@@H]1C[C@H]2CC[C@H]21 | 4.52 ± 0.01 | 0.15 ± 0.01 |

---

# COC1(C)N=C=C(C)CS1

| product | barrier (eV) | reaction energy (eV) |
|---|---|---|
| C=C(C)C#N.COC(C)=S | 0.67 ± 0.03 | -1.06 ± 0.03 |
| C=S.CC#C/N=C(/C)OC | 1.41 ± 0.03 | 1.08 ± 0.03 |
| C=C(N=C=C(C)CS)OC | 1.68 ± 0.03 | -0.12 ± 0.03 |
| CO/C(C)=N\C=C(/C)C=S | 2.55 ± 0.03 | -1.10 ± 0.03 |

---

# S=c1occn1Cl

| product | barrier (eV) | reaction energy (eV) |
|---|---|---|
| O=C/C=N\C(=S)Cl | 1.32 ± 0.09 | -0.34 ± 0.02 |
| S=C1OC[C]N1Cl | 2.64 ± 0.02 | 1.49 ± 0.02 |

---

# C/N=C\SSC.NC=C=C=NN

| product | barrier (eV) | reaction energy (eV) |
|---|---|---|
| CNC(SSC)C(=C=NN)C=N | 0.98 ± 0.04 | -1.24 ± 0.04 |

---

# CC/C(=N/N)C(C#CBr)C=O

| product | barrier (eV) | reaction energy (eV) |
|---|---|---|
| CC/C(=N/N)C1=C=C(Br)OC1 | 2.51 ± 0.03 | 0.62 ± 0.04 |
| CCC(=N/N)/C(C#CBr)=C\O | 2.89 ± 0.03 | -0.22 ± 0.03 |
| C/C=C(\NN)C(C#CBr)C=O | 3.13 ± 0.03 | 0.51 ± 0.03 |